[1,2] hydrogen shift, calculated barrier (gas phase, electronic energies; closed-shell steps only)

(barrier; eV)
[SiH3]CCC1CS1>>[SiH3]CCC1[CH-][SH+]1  3.10 ± 0.02
C=C(C)CSNC=N>>C=C(C)[CH-][SH+]NC=N  3.50 ± 0.02
C=C/C(Br)=N/O>>C=C/C(Br)=[NH+]/[O-]  2.48 ± 0.02
CN1CNC2CN2C1>>CN1CNC2[CH-][NH+]2C1  2.94 ± 0.02
C/C=C1\CCCC\C1=N\C>>C=[NH+][C-]1CCCC/C1=C\C  3.15 ± 0.03
C=C=C[SiH]1CO1>>C=[C-]/C=[Si]1/C[OH+]1  2.51 ± 0.02
N/C=C(\F)CO>>N[C]C(F)CO  2.52 ± 0.02
CC(C)CC#CO>>CC(C)/C=C\[C]O  3.21 ± 0.01
CPCC(=N)BN1C=CC1>>CPCC(=N)B[N+]1=CC[CH-]1  2.93 ± 0.03
C=C1BCC/C1=C\N>>C=C1BCCC1[C]N  2.75 ± 0.02